Lowest calculated barriers found (gas phase, electronic energies; products apart; machine-learned potential, ±2 kJ/mol)

{
  "reactant": "COCC1C[NH+]1[BH2-]O",
  "reactions_kj_mol": [
    {
      "product": "COCCCNBO",
      "barrier": 224,
      "reaction_energy": -236
    },
    {
      "product": "COCC(C)NBO",
      "barrier": 256,
      "reaction_energy": -231
    }
  ]
}

---

{
  "reactant": "CCC(Cl)/C(C)=C\\S",
  "reactions_kj_mol": [
    {
      "product": "CC/C=C(\\C)C=S.Cl",
      "barrier": 105,
      "reaction_energy": 54,
      "type": "loss of hydrogen chloride"
    },
    {
      "product": "CC/C=C(/C)C=S.Cl",
      "barrier": 137,
      "reaction_energy": 60,
      "type": "loss of hydrogen chloride"
    },
    {
      "product": "C/C(C=S)=C\\Cl.CC",
      "barrier": 270,
      "reaction_energy": 79,
      "type": "loss of ethane"
    }
  ]
}

---

{
  "reactant": "O[C@@]12NC[C@@H](O1)S2",
  "reactions_kj_mol": [
    {
      "product": "O=C(O)NCC=S",
      "barrier": 20,
      "reaction_energy": -164
    },
    {
      "product": "O=CCNC(O)=S",
      "barrier": 60,
      "reaction_energy": -142
    }
  ]
}